Lowest calculated barriers found (electronic energies, gas phase; products in contact; machine-learned potential)

Reactant: N#CCC(C=[N+]([O-])[O-])CCl
Product: C=C([CH-][N+](=O)O)CC#N.[Cl-]
Barrier: 137 ± 3 kJ/mol
Reaction energy: -41 ± 3 kJ/mol

Reactant: N#CCC(C=[N+]([O-])[O-])CCl
Product: N#CCC/C=C/[N+](=O)[O-].[Cl-]
Barrier: 160 ± 3 kJ/mol
Reaction energy: -70 ± 3 kJ/mol

Reactant: N#CCC(C=[N+]([O-])[O-])CCl
Product: N#CCC([CH-]ON=O)CCl
Barrier: 320 ± 3 kJ/mol
Reaction energy: 164 ± 3 kJ/mol

Reactant: C=C1N=C=C(C)C1=O
Product: C=C1O/C1=C(\C)C#N
Barrier: 63 ± 9 kJ/mol
Reaction energy: -76 ± 9 kJ/mol

Reactant: C=C1N=C=C(C)C1=O
Product: C=C1C#[N+]C(C)=C1[O-]
Barrier: 253 ± 9 kJ/mol
Reaction energy: 20 ± 9 kJ/mol

Reactant: C=C1N=C=C(C)C1=O
Product: C[C@@]12C[C@@]3(N=C13)C2=O
Barrier: 299 ± 9 kJ/mol
Reaction energy: 194 ± 9 kJ/mol